Calculated relative energies of isomers, eV (gas phase, no zero-point energy; best shapes found; from a machine-learned potential)

C[C@@H]1[C@H]2CC[C@]1(N(C)O)SC2 < CS[C@@]1(N(C)O)CC=C[C@H]1C < C[C@@H]1C=CC[C@@]1([S-])[N+](C)(C)O < CSC1([NH+](C)[O-])CC=CC1C
0.00, 0.72 ± 0.03, 1.30 ± 0.03, 1.39 ± 0.03

---

C=C=C1[C@@H](C)[C@H](C)[C@H]1C < CC#CC1(C)[C@@H](C)[C@@H]1C < CC#C[C@@]1(C)C[C@H]1CC < C=C=C=C(C)C(C)CC
0.00, 0.03 ± 0.02, 0.04 ± 0.02, 0.20 ± 0.02